Computed reactant, transition state and product (electronic energies, gas phase; ±0.6 kcal/mol)

CCOCN(CC)CC → CCO.[CH]N(CC)CC (loss of ethanol)

Reactant (Å):
C 2.47 0.57 2.06
C 1.01 0.89 2.30
O 0.24 0.83 1.11
C -0.13 -0.50 0.75
N -0.79 -0.53 -0.51
C 0.06 -0.05 -1.61
C 1.35 -0.83 -1.74
C -2.07 0.17 -0.48
C -3.00 -0.26 -1.60
H 2.87 1.22 1.29
H 3.04 0.72 2.98
H 2.62 -0.46 1.75
H 0.58 0.22 3.05
H 0.90 1.91 2.67
H -0.82 -0.89 1.51
H 0.75 -1.14 0.73
H 0.29 1.02 -1.48
H -0.51 -0.16 -2.53
H 2.03 -0.66 -0.91
H 1.87 -0.53 -2.65
H 1.15 -1.90 -1.81
H -1.93 1.26 -0.50
H -2.54 -0.07 0.48
H -2.63 0.04 -2.58
H -3.98 0.20 -1.47
H -3.12 -1.34 -1.60

Transition state (Å), 55 kcal/mol above it:
C 3.17 0.47 2.26
C 1.72 0.92 2.36
O 1.22 1.32 1.13
C -0.48 -0.23 0.64
N -1.05 0.04 -0.49
C -0.19 0.36 -1.65
C 0.75 -0.78 -2.01
C -2.49 0.16 -0.66
C -3.05 -1.04 -1.40
H 3.79 1.29 1.89
H 3.56 0.15 3.23
H 3.26 -0.36 1.56
H 1.14 0.07 2.78
H 1.64 1.72 3.11
H -1.14 -0.35 1.49
H 0.62 -0.01 0.74
H 0.37 1.25 -1.38
H -0.85 0.59 -2.48
H 1.43 -0.97 -1.18
H 1.34 -0.50 -2.87
H 0.20 -1.69 -2.24
H -2.70 1.09 -1.20
H -2.93 0.24 0.33
H -2.59 -1.15 -2.38
H -4.13 -0.93 -1.55
H -2.87 -1.95 -0.84

Product (Å), at 37 kcal/mol:
C 3.97 0.02 1.96
C 2.50 0.29 2.17
O 1.90 0.53 0.91
C -1.01 0.33 0.93
N -1.49 0.42 -0.28
C -0.57 0.68 -1.40
C 0.23 -0.55 -1.78
C -2.91 0.27 -0.64
C -3.17 -0.95 -1.51
H 4.44 0.88 1.48
H 4.47 -0.17 2.91
H 4.10 -0.85 1.32
H 2.03 -0.57 2.66
H 2.37 1.16 2.83
H -1.85 0.12 1.61
H 0.92 0.50 1.03
H 0.09 1.48 -1.08
H -1.17 1.04 -2.24
H 0.87 -0.84 -0.94
H 0.88 -0.31 -2.63
H -0.41 -1.38 -2.05
H -3.23 1.17 -1.15
H -3.47 0.19 0.29
H -2.66 -0.87 -2.47
H -4.24 -1.04 -1.71
H -2.84 -1.86 -1.01

Changing bonds at start, saddle and product (Å; atoms numbered as listed): O3–C4 1.43, 2.35, 2.91; C4–H16 1.09, 1.13, 1.94; O3–H16 2.07, 1.50, 0.98